Computed reactions, easiest found (gas phase, no zero-point energy; relative to separate molecules; products apart, ions in contact; closed-shell steps only)

C=C=C1[C@H](C)N[C@]1(C)Br
* C=C=C1C(C)=[NH+]C1C.[Br-], ΔE 0.19 ± 0.03 eV   barrier 0.61 ± 0.03 eV
* C=C=C=C(C)/[NH+]=C/C.[Br-], ΔE 0.39 ± 0.03 eV   barrier 2.26 ± 0.03 eV
* C=CNC(C)(Br)C#CC, ΔE -0.17 ± 0.03 eV   barrier 2.43 ± 0.03 eV
* C=C(Br)NC(C)C#CC, ΔE -0.03 ± 0.03 eV   barrier 2.53 ± 0.03 eV
* C=C[C@]12[C@H](C)N1[C@]2(C)Br, ΔE 0.33 ± 0.03 eV   barrier 3.68 ± 0.03 eV

* * *

CC(=C=O)C(Cl)(CN)SN
* CC1=C(O)NSC1(Cl)CN, ΔE -0.53 ± 0.03 eV   barrier 1.64 ± 0.03 eV

* * *

CC1CC(N)=CC=N1
* C=C(N)/C=C\N=C\C, ΔE 0.80 ± 0.02 eV   barrier 1.83 ± 0.02 eV
* CC1=NC=CC(N)C1, ΔE 0.25 ± 0.02 eV   barrier 2.04 ± 0.02 eV
* CC1C=C(N)C=CN1, ΔE 0.22 ± 0.02 eV   barrier 2.11 ± 0.02 eV
* CC1(N)C=CN=CC1, ΔE 0.37 ± 0.02 eV   barrier 2.63 ± 0.02 eV
* CC1CC(=N)CC=N1, ΔE 0.15 ± 0.02 eV   barrier 2.82 ± 0.02 eV
* CC1=[NH+][CH-]C=C(N)C1, ΔE 1.23 ± 0.02 eV   barrier 2.92 ± 0.03 eV
* C/C=N/C=C\C(C)=N, ΔE 0.77 ± 0.02 eV   barrier 4.13 ± 0.03 eV
* CC(C)/N=C\C=C=N, ΔE 1.27 ± 0.02 eV   barrier 4.36 ± 0.03 eV

* * *

CC1(P)OC1=O.O=C(S)CCS
* CC1(PC(=O)CCS)OC1=O.S, ΔE 0.17 ± 0.04 eV   barrier 2.06 ± 0.04 eV
* CC1(P)OC1=[OH+].O=C(S)CC[S-], ΔE 2.64 ± 0.09 eV   barrier 2.73 ± 0.09 eV

* * *

C=C(C)C1=C(C)S1
* C=C(C)C(C)=C=S, ΔE -0.94 ± 0.02 eV   barrier 1.57 ± 0.02 eV
* C=CC(=S)C(=C)C, ΔE -0.95 ± 0.02 eV   barrier 1.97 ± 0.02 eV
* C=C1SC1=C(C)C, ΔE -0.40 ± 0.02 eV   barrier 1.99 ± 0.02 eV
* C=C=C(S)C(=C)C, ΔE -0.29 ± 0.02 eV   barrier 2.09 ± 0.02 eV
* CC1=CC(C)C1=S, ΔE -0.90 ± 0.02 eV   barrier 2.31 ± 0.02 eV

* * *

C=C1[C@H](C)C(=N)C[C@@H]1O
* C[C@H]1C(=O)CC(=N)[C@H]1C, ΔE -0.65 ± 0.03 eV   barrier 3.00 ± 0.03 eV
* C=C1[C@H](C)C(N)=C[C@@H]1O, ΔE 0.01 ± 0.03 eV   barrier 3.23 ± 0.03 eV
* C[C@@H]1C(=N)[C@H]2[C@H](O)[C@]21C, ΔE 1.17 ± 0.03 eV   barrier 3.62 ± 0.09 eV
* C=CC(C)C(=N)CC=O, ΔE 0.45 ± 0.03 eV   barrier 3.78 ± 0.03 eV
* C=C(C=O)C(C)C(C)=N, ΔE 0.12 ± 0.03 eV   barrier 3.79 ± 0.03 eV
* C=C(CC)C(O)CC#N, ΔE 0.01 ± 0.03 eV   barrier 4.07 ± 0.03 eV

* * *

NC1(Cl)N=C1O.OC1=C(O)ON1
* NC1(Cl)NC1=O.O=C1ONC1O, ΔE -1.80 ± 0.04 eV   barrier -0.05 ± 0.04 eV
* N[C@]1(Cl)N[C@]1(O)[C@]1(O)ONC1=O, ΔE -2.69 ± 0.04 eV   barrier 0.27 ± 0.04 eV
* N[C@]1(Cl)[C@H](O)N1[C@@]1(O)ONC1=O, ΔE -2.37 ± 0.04 eV   barrier 0.90 ± 0.04 eV

* * *

C=C(O)C(C)[BH2-]/[N+](O)=C\CON
* C=C(O)C(C)B/N=C\CON.O, ΔE -1.69 ± 0.04 eV   barrier 2.94 ± 0.04 eV

* * *

CNC(Cl)S[Si]1(C)C=C1
* C/N=C/S[Si]1(C)C=C1.Cl, ΔE 0.43 ± 0.03 eV   barrier 0.81 ± 0.03 eV
* C/N=C\Cl.C[Si]1(S)C=C1, ΔE 0.58 ± 0.03 eV   barrier 1.62 ± 0.03 eV
* C=C[Si](=C)SC(Cl)NC, ΔE 0.49 ± 0.03 eV   barrier 3.12 ± 0.03 eV
* C=[Si]1C=C1.CNC(S)Cl, ΔE 3.22 ± 0.03 eV   barrier 3.69 ± 0.03 eV

* * *

C1=NC=NCC1.CC/C(O)=N/N
* CCC(O)(NN)C1N=CCC=N1, ΔE -0.23 ± 0.04 eV   barrier 1.73 ± 0.04 eV

* * *

BC1CCO1.C=C/C=C1/CS1
* C/C=C\C12C[S+]1[BH-]2C1CCO1, ΔE -2.13 ± 0.03 eV   barrier 0.63 ± 0.03 eV
* C/C=C/C12C[S+]1[BH-]2C1CCO1, ΔE -2.20 ± 0.03 eV   barrier 1.17 ± 0.03 eV

* * *

C#CC(F)C(=S)/N=C\O
* C#CC(F)/C(S)=N/C=O, ΔE 0.06 ± 0.03 eV   barrier 0.33 ± 0.03 eV
* O/C=N\c1sccc1F, ΔE -1.84 ± 0.03 eV   barrier 2.15 ± 0.03 eV
* C=C=CF.O=CN=C=S, ΔE 0.36 ± 0.03 eV   barrier 2.19 ± 0.03 eV
* C#C/C(F)=C(S)/N=C\O, ΔE 0.26 ± 0.03 eV   barrier 2.55 ± 0.03 eV